O=S(=O)(Cl)CCO with 10 partners: lowest computed barriers found (electronic energies, gas phase; reactants and products apart; closed-shell steps only; machine-learned potential)

- phosphine → Cl.O=S(=O)(P)CCO (barrier 286 ± 9 kJ/mol, reaction energy -12 ± 2 kJ/mol)
- nitrone → CN(O)COCCS(=O)(=O)Cl (barrier 88 ± 3 kJ/mol, reaction energy -50 ± 3 kJ/mol)
- 1-methoxybutadiene → CO/C=C/C(Cl)COS(=O)CCO (barrier 261 ± 9 kJ/mol, reaction energy -21 ± 4 kJ/mol)
- hydrogen sulfide → O=S(O)(S)(Cl)CCO (barrier 195 ± 2 kJ/mol, reaction energy +164 ± 2 kJ/mol)
- pyrrole → O=S(O)(Cl)(CCO)n1cccc1 (barrier 272 ± 4 kJ/mol, reaction energy +182 ± 4 kJ/mol)
- 1,3-butadiene → C=CC(C)OCCS(=O)(=O)Cl (barrier 219 ± 3 kJ/mol, reaction energy -56 ± 3 kJ/mol)
- hydrogen chloride → O=S(O)Cl.OCCCl (barrier 265 ± 2 kJ/mol, reaction energy +19 ± 2 kJ/mol)
- isoprene → C=CC(C)(C)OS(=O)(Cl)=CCO (barrier 215 ± 4 kJ/mol, reaction energy +144 ± 4 kJ/mol)
- 2-methoxybutadiene → C=C(OC)C(C)OS(=O)(Cl)=CCO (barrier 264 ± 4 kJ/mol, reaction energy +131 ± 4 kJ/mol)
- acetic acid → CC(=O)O.O=S(O)(Cl)=CCO (barrier 209 ± 3 kJ/mol, reaction energy +183 ± 3 kJ/mol)